Computed reactions and their energies (gas phase, no zero-point energy; products apart; ±0.6 kcal/mol)

**C[C@H]1CCC[C@H](Br)N1**

| product | reaction energy (kcal/mol) |
|---|---|
| Br.CC1CCC=CN1 | 24 |
| BrC1CCCC=N1.C | 23 |
| C/C=N/C(Br)CCC | 18 |
| CCCC(C)/N=C\Br | 20 |